Calculated reactions, lowest barriers found (gas phase, no zero-point energy; products apart; machine-learned potential, ±3 kJ/mol)

CC(OC(O)=S)SCO
- CC(OC(=O)S)SCO: activation energy 112 kJ/mol, ΔE -38 kJ/mol
- CC(O)SCO.O=C=S: activation energy 174 kJ/mol, ΔE -42 kJ/mol
- C=O.CC(S)OC(O)=S: activation energy 246 kJ/mol, ΔE +79 kJ/mol
- CC(O)SCOC(O)=S: activation energy 250 kJ/mol, ΔE -2 kJ/mol